Addition, calculated (electronic energies, gas phase; relative to separate molecules; closed-shell steps only; ±0.8 kcal/mol)

(barrier, reaction energy; kcal/mol)
CC(C)(Br)C#N.N=C=NP=O>>CC(C)(Br)C(=N)N(C#N)P=O  23.9  -7.6
CC(=S)/N=C\Br.CC1(C)C2NN21>>C/C(=N/CBr)SC12NN1C2(C)C  47.4  -19.9
C=C(O)N=C=N.NOCCCl>>C/C(O)=N\C(=N)C(CCl)ON  44.8  -37.5
CC(=O)CBr.CNC(=O)CO>>C/N=C(/CO)OC(C)(O)CBr  41.1  +10.4
CC1NS1.O=C/C=C/CO>>O/C=C\[C@H](CO)C[C@@H]1NS1  54.1  -14.7
C/N=C(/S)Cl.S=C1C=CCO1>>C=N[C@](S)(Cl)[C@@H]1COC(=S)C1  39.6  -13.2